Calculated relative energies of isomers, eV (gas phase, electronic energies; best shapes found)

isomer,energy
C=C1N=CP1/C(C)=C\Cl,0.00
C=C=N/C=P/C(C)=C\Cl,0.37 ± 0.03
C=C=N/C=P\C(C)=C/Cl,0.38 ± 0.03
C[C@@]12[C@H](Cl)CC3=N[C@@H]1P32,0.82 ± 0.03
C/C(=C/Cl)CC1=NC=P1,0.84 ± 0.03
C=C1[N-][C@@H]2[C@@H](Cl)C(C)=[P+]12,1.96 ± 0.09

isomer,energy
O=C1CCC(O)=NC1,0.00
C=C1CCC(=O)NO1,1.90 ± 0.02
C=C1CCC(O)=NO1,2.10 ± 0.02
C#CCC/C(O)=N\O,3.14 ± 0.02

isomer,energy
C[C@@H]1N[SiH2][C@H](C)C1(N)N,0.00
C=CC(N)(N)C(C)[SiH2]N,0.48 ± 0.03
C=CC(N)(N)[C-](C)[SiH2][NH3+],2.69 ± 0.03

isomer,energy
C=NC(C)(O)OC(=N)C#N,0.00
CN1OC1(C)OC(=N)C#N,1.94 ± 0.03
C=C(OC(=N)C#N)N(C)O,2.07 ± 0.03

isomer,energy
CCCC(=N)OC,0.00
CCC(C=O)NC,0.42 ± 0.02
CCC(C=N)OC,0.73 ± 0.02
CC[C@@H]1N[C@H]1OC,1.30 ± 0.02
CC[CH-]/[NH+]=C/OC,2.49 ± 0.02

isomer,energy
CC(C)(C)/[NH+]=C/c1ccccc1,0.00
C[NH+]1C(c2ccccc2)C1(C)C,0.87 ± 0.04
CC1(C)C[NH+]1/C=C1/C=CC=CC1,2.24 ± 0.04